Calculated relative energies of isomers, kcal/mol (gas phase, no zero-point energy; best shapes found; machine-learned potential, ±0.7 kcal/mol)

isomer,energy
C=C(C(C)=C=C=N)C(C)C,0
C/C(=C1\CC1=C=N)C(C)C,15
CC(C)=C(C)C12CC1=C2N,31
C/C(=C1\CC12C=N2)C(C)C,34
CC(C)[C@H](C)C1=C2C(=N)[C@@H]21,40

isomer,energy
C[SiH](F)Cl,0
F[SiH2]CCl,46
FC[SiH2]Cl,65